Computed reactions and their energies (electronic energies, gas phase; reactants and products apart; from a machine-learned potential, ±3 kJ/mol)

CC(C)=N[C:4]#C[N:3](C)[O:2][CH3:1] → CC(C)=N[CH:4]=C=[N:3]C.[CH2:1]=[O:2] (loss of formaldehyde): broken C1–H5, O2–N3; formed C4–H5; ΔE -143 kJ/mol

CC(C)=N[C:3]#C[N:2](C)[O:1]C → CC(C)=N[C:3](=C=[N:2]C)[O:1]C ([1,3] shift of a group): broken O1–N2; formed O1–C3; ΔE -172 kJ/mol

CON(C)[C:1]#CN=C(C)[CH3:2] → CON(C)[CH:1]=C=NC(C)=[CH2:2] ([1,5] hydrogen shift): broken C2–H3; formed C1–H3; ΔE -25 kJ/mol

C=CCO[CH:1]([CH3:2])[Br:3] → C=CCO[CH:1]=[CH2:2].[BrH:3] (loss of hydrogen bromide): broken C1–Br3, C2–H4; formed Br3–H4; ΔE +99 kJ/mol

C[CH:4](Br)[O:3][CH2:2]C=[CH2:1] → C([CH3:1])=[CH2:2].C[C:4](Br)=[O:3] (loss of propene): broken C2–O3, C4–H5; formed C1–H5; ΔE -11 kJ/mol

C=C[CH2:1][O:2][CH:3](C)[Br:4] → C=C[CH2:1][Br:4].C[CH:3]=[O:2] (loss of acetaldehyde): broken C1–O2, C3–Br4; formed C1–Br4; ΔE +37 kJ/mol

C=CCO[CH:1]([CH3:2])[Br:3] → C=CCO[CH2:1][CH2:2][Br:3] (rearrangement): broken C1–Br3, C2–H4; formed C1–H4, C2–Br3; ΔE +29 kJ/mol

C=CC[O:1][CH:2](Br)[CH3:3] → Br[CH:2]=[CH2:3].C=CC[OH:1] (fragmentation): broken O1–C2, C3–H4; formed O1–H4; ΔE +105 kJ/mol

BrC(OC[CH:2]=[CH2:1])[CH3:3] → Br[C@H]1OC[C@H:2]([CH3:1])[CH2:3]1 (rearrangement): broken C3–H4; formed C1–H4, C2–C3; ΔE -76 kJ/mol

CC1=C(C)[BH:4][CH2:3][CH:1]1[F:2] → C/C(=C(\C)[BH:4][F:2])[CH:1]=[CH2:3] (rearrangement): broken C1–F2, C3–B4; formed F2–B4; ΔE -93 kJ/mol

CC1=C(C)[CH:1]([F:2])[CH2:3]B1 → CC1=C(C)[CH:1]=[CH:3]B1.[FH:2] (loss of hydrogen fluoride): broken C1–F2, C3–H4; formed F2–H4; ΔE +110 kJ/mol

CC1=C(C)[BH:3][CH2:2][CH:1]1F → C/C(=C(\C)[BH2:3])[C:1](F)=[CH2:2] (rearrangement): broken C1–H4, C2–B3; formed B3–H4; ΔE +122 kJ/mol

CC1=[C:1](C)[BH:3][CH2:2]C1F → C/C(C(F)[CH:2]=[BH:3])=[CH:1]\C (rearrangement): broken C1–B3, C2–H4; formed C1–H4; ΔE +216 kJ/mol

CC1=C(C)[BH:3]C[CH:1]1[F:2] → CC1=[CH:1]C[B:3]=C1C.[FH:2] (loss of hydrogen fluoride): broken C1–F2, B3–H4; formed F2–H4; ΔE +236 kJ/mol

C#CC[CH:3]=[C:4]=O.CC(O)C(=[CH2:1])[SH:2] → C#CC[CH2:3][C:4](=O)[CH2:1]C(C(C)O)=[S:2] (addition): broken S2–H5; formed C1–C4, H5–C3; ΔE -146 kJ/mol

CC(O)C(=[CH2:1])[SH:2].O=C=CC[C:4]#[CH:3] → CC(O)C([CH2:1][C:4](CC=C=O)=[CH2:3])=[S:2] (addition): broken S2–H5; formed C1–C4, H5–C3; ΔE -176 kJ/mol

C[CH:2](O)C(S)=[CH2:1].O=C=CC[C:4]#[CH:3] → C/[C:2](O)=C(\S)[CH2:1]/[CH:3]=[CH:4]/CC=C=O (addition): broken C2–H5; formed C1–C3, H5–C4; ΔE -173 kJ/mol

C#CC[CH:3]=[C:4]=O.CC(O)C(=[CH2:1])[SH:2] → C#CC[C@@H:3]([CH2:1]C([C@H](C)O)=[S:2])[CH:4]=O (addition): broken S2–H5; formed C1–C3, H5–C4; ΔE -126 kJ/mol

C#CC[CH:2]=[C:3]=O.C=C(S)C(C)[OH:1] → C#CC[CH2:2][C:3](=O)[O:1]C(C)C(=C)S (addition): broken O1–H4; formed O1–C3, H4–C2; ΔE -171 kJ/mol

C=[C:1]=[C:2]=C(C)C(C)N(C)[OH:3] → C=[CH:1][C:2]1=C(C)C(C)N(C)[O:3]1 (rearrangement): broken O3–H4; formed C1–H4, C2–O3; ΔE -154 kJ/mol

C=C=C=C(C)[CH:1](C)[N:2](C)[OH:3] → C=C=C=C(C)/[C:1](C)=[N:2]/C.[OH2:3] (loss of water): broken C1–H4, N2–O3; formed O3–H4; ΔE -123 kJ/mol

C=C=C=C(C)C(C)[N:1]([CH3:2])[OH:3] → C=C=C=C(C)C(C)[N:1]=[CH2:2].[OH2:3] (loss of water): broken N1–O3, C2–H4; formed O3–H4; ΔE -92 kJ/mol

C[C@H]1C(=[O:1])[O:2][CH2:3][NH:4][C@@H]1O → C[C@@H](C([OH:1])=[O:2])[C@@H](O)[N:4]=[CH2:3] (rearrangement): broken O2–C3, N4–H5; formed O1–H5; ΔE +20 kJ/mol

C[C@H:1]1C(=O)OCN[C@@H:2]1[OH:3] → C[C:1]1=[CH:2]NCOC1=O.[OH2:3] (loss of water): broken C1–H4, C2–O3; formed O3–H4; ΔE +45 kJ/mol

C[C@H]1C(=O)OC[NH:1][C@@H:2]1[OH:3] → CC1C(=O)OC[N:1]=[CH:2]1.[OH2:3] (loss of water): broken N1–H4, C2–O3; formed O3–H4; ΔE +56 kJ/mol

C[C@H:1]1C(=[O:2])OC[NH:3][C@@H:4]1O → C/[CH:1]=C(\OC/[N:3]=[CH:4]/O)[OH:2] (rearrangement): broken C1–C4, N3–H5; formed O2–H5; ΔE +127 kJ/mol